Loss of ethane: 5 computed examples (gas phase, no zero-point energy; products apart; closed-shell steps only)

barrier, reaction energy in kJ/mol
CCC1(C)C=C(N)CC1 → CC.CC1=CC(N)=CC1: 307 ± 3, 76 ± 3
C=C[C@](C)(CCO)[C@H](S)CC → C=CC(C)(C=S)CCO.CC: 335 ± 3, 84 ± 3
CC[C@H](O)[C@@]1(C)CO1 → CC.CC1(C=O)CO1: 380 ± 1, 68 ± 1
CCCOC(=S)CC → CC.S=C1CCCO1: 408 ± 2, 37 ± 2
CC[C@]1(N)[C@@H](C)[C@H]1S → CC.C[C@@H]1C(=N)[C@@H]1S: 457 ± 2, 133 ± 2